[1,3] hydrogen shift, calculated barrier and reaction energy (electronic energies, gas phase; closed-shell steps only; ±0.6 kcal/mol)

barrier, reaction energy in kcal/mol
CC(=N)[C@@]1(C)PC[C@@H](C)[C@H]1C>>C=C(N)[C@@]1(C)PC[C@@H](C)[C@H]1C  69  +5
FC(F)CN=C=S>>FC(F)/C=N/C=S  86  +22
C/N=C(/CO)SCC=O>>CN/C(=C/O)SCC=O  61  +3
CS(=O)(=O)CN=C=S>>C=S(=O)(O)CN=C=S  64  +45
N=C1CCCC1C(=O)S>>NC1=C(C(=O)S)CCC1  66  -9
C=C(N)SSC1NCNC1=S>>CC(=N)SSC1NCNC1=S  62  -6
CCC(C)/C(C)=C(\N)O>>CC[C@@H](C)[C@H](C)C(N)=O  48  -22
CN1CCNC(=N)C1S>>CN1CCN=C(N)C1S  47  -1
O=NC(Cl)C(=O)C1=CCC1=O>>O=N/C(Cl)=C(\O)C1=CCC1=O  53  -5
CN[Si](C)(N)SC>>[CH2-][Si]([NH3+])(NC)SC  69  +56